Isomers, calculated energies in kcal/mol (gas phase, no zero-point energy; best shapes found; ±0.7 kcal/mol)

N=C1OCC(N)N1CF < N[C@@H]1[C@@H](O)N=CN1CF < NC1CON=CN1CF < N=CCO/N=C\NCF < N=CCON/C=N/CF < NC1CON[C]N1CF
0, 5, 41, 53, 64, 67

C=C(C)C1=NOC(C)C1=O < C=C(C)C1=NOCCC1=O < CC1=C(N=O)C(=O)CCC1 < C=CC(=O)/C(=N/O)C(=C)C ≈ C=C1C[C@@H](C)C(=O)[C@H]1N=O ≈ C=C1C[C@@H](C)C(=O)[C@@H]1N=O < C=C(C)/C=N\OCC=C=O < C/C(=C/N=O)CCC=C=O < C=CC(=O)C(N=O)C(=C)C
0, 10, 13, 20, 20, 20, 31, 35, 38